[1,5] shift of a group, calculated (gas phase, electronic energies; closed-shell steps only)

(reaction energy, barrier; kJ/mol)
C=NC1=NC(=S)C(C)(C)N1>>C=NC(=N)/N=C1/SC1(C)C  124 ± 3  173 ± 3
C=CC1=C(C(F)Br)C(=S)C1>>F/C=C1/C(=S)C/C1=C/CBr  16 ± 3  142 ± 3
O=C=C=C=C(Br)N(S)S>>O=C(S)C#C/C(Br)=N/S  -153 ± 3  147 ± 9
C=NC(=C=NCC)NN>>CCC/N=C(\C#N)NN  -176 ± 3  172 ± 9
O=C1CC(F)=C=N1>>FC#C/N=C1\CO1  92 ± 9  206 ± 9
O=C1C(F)=CC[SiH2]/C1=C1/NO1>>O=c1[nH]oc2c1[SiH2]CC=C2F  -172 ± 3  20 ± 3
CC1=CC(N)C=C1C=O>>CC1=C(C=O)C=CC1N  -3 ± 3  226 ± 3
C=C/C=C\C(C)=N>>CC/C=C\C=C=N  40 ± 2  310 ± 2
C=CC1=C(C(F)Br)C(=S)C1>>FC/C=C1/CC(=S)/C1=C\Br  31 ± 3  265 ± 3
CC1=C(C)COCC(S)=C1>>C=C(S)/C=C(/C)C1(C)CO1  79 ± 3  236 ± 3
CO/C(C)=C1/CCC1=N>>CNC1=C(C(C)=O)CC1  -75 ± 3  253 ± 9
C/C=N\C=C(\CCC)SN>>CCCC(=S)/C=N\C(C)N  -19 ± 3  141 ± 3